Loss of acetaldehyde: 5 computed examples (gas phase, no zero-point energy; products apart; closed-shell steps only; ±0.5 kcal/mol)

(barrier, reaction energy; kcal/mol)
- C[C@@H]1OC[C@@H](N)O1 → CC=O.N=CCO: 48, +22
- CCOC(C#N)(C=N)SC → CC=O.CSC(=C=N)C=N: 59, +22
- C[C@@H]1OC[C@@H](N)O1 → CC(N)=O.CC=O: 90, -7
- CN[C@@H](C)C[C@H](C)O → CC=O.CNC(C)C: 94, +17
- CC[Se](C)=O → CC=O.C[SeH]: 101, -14